Isomers by computed energy, kcal/mol (electronic energies, gas phase; best shapes found; machine-learned potential)

O=C(S)C(=O)CCl  0.0
O=C(CCl)C(O)=S  1.7 ± 0.5
O=C(S)/C(O)=C\Cl  5.7 ± 0.5
O=C1SC1(O)CCl  13.4 ± 0.5

Cc1ccc(C(=O)C(=O)C(N)=O)cc1  0.0
Cc1ccc(C(=O)C(=O)C(=N)O)cc1  12.5 ± 1.0
CC1=CCC2(C=C1)OC(=N)C(=O)C2=O  46.1 ± 1.0

O=C1CC(C(F)F)C(=O)N1  0.0
O=C1CC(C(F)F)=C(O)N1  21.7 ± 0.7
NC1(F)C/C(=C\F)C(=O)O1  24.5 ± 0.7
NC(=O)CC(=C=O)C(F)F  31.7 ± 0.7
NC1CC(=C(F)F)C(=O)O1  37.0 ± 0.7
N=C(O)CC(=C=O)C(F)F  45.7 ± 0.7

C=C/C=C\C=O  0.0
C1=C[C@@H]2C[C@@H]2O1  10.7 ± 0.2
O=CCC1C=C1  37.5 ± 0.2
O/C=C/C1C=C1  44.3 ± 0.2
C1[C@@H]2[C@@H]3O[C@H]1[C@H]23  46.6 ± 0.2
C=COC1C=C1  51.6 ± 0.2